Calculated relative energies of isomers, eV (gas phase, electronic energies; best shapes found; machine-learned potential, ±0.03 eV)

C[C@@H]1OCS[C@H]1C=O  0.00
CC1OCS/C1=C/O  0.38
C/C=C(\C=O)SCO  0.45
C=C/C(=C\O)SCO  0.73
CC1OC=C1SCO  1.41

---

CC(=O)/C(C=O)=C(/C)F  0.00
C=C(F)/C(=C\O)C(C)=O  0.21
CC1=C(C(C)F)C(=O)O1  0.41
C=C(O)/C(C=O)=C(/C)F  0.54
CC(F)/C(C=O)=C1\CO1  1.46

---

C=C1C(=N)[C@@H](C)S[C@@H]1C  0.00
C=C[C@@H](C)S[C@H](C)C#N  0.17
C=C(C#N)C(C)SCC  0.19
C[C@H]1S[C@@H]2C[C@]2(C)C1=N  0.23
C=CC(=C)C(=N)C(C)S  0.78

---

C/N=N/C(O)(Cl)SC  0.00
CN(O)N(C)C(=S)Cl  1.27
CS/C(Cl)=N/N(C)O  1.28